Computed reactions and barriers (gas phase, electronic energies; reactants and products apart; machine-learned potential)

C[SH:3].N#CC[CH:1]=[O:2] → C[S:3][CH:1](CC#N)[OH:2] (addition): broken S3-H4; formed C1-S3, O2-H4; barrier 135 ± 2 kJ/mol; energy change -73 ± 2 kJ/mol

C[SH:3].N#C[CH2:1][CH:2]=O → C[S:3][CH:2]=O.N#C[CH3:1] (exchange): broken C1-C2, S3-H4; formed C1-H4, C2-S3; barrier 258 ± 2 kJ/mol; energy change -54 ± 2 kJ/mol


COC[CH2:1]C#[N:2].CO[CH:4]=[CH2:3] → COC[CH:1]=C=[N:2][CH:4](OC)[CH3:3] (addition): broken C1-H5; formed N2-C4, H5-C3; barrier 171 ± 3 kJ/mol; energy change +21 ± 3 kJ/mol

CO[CH:3]=[CH2:2].N#CCCO[CH3:1] → CO[CH:3]([CH2:1]OCCC#N)[CH3:2] (addition): broken C1-H4; formed C1-C3, H4-C2; barrier 273 ± 9 kJ/mol; energy change -97 ± 3 kJ/mol

COC[CH2:1]C#N.CO[CH:3]=[CH2:2] → COC[CH:1](C#N)[CH2:2][CH2:3]OC (addition): broken C1-H4; formed C1-C2, H4-C3; barrier 382 ± 4 kJ/mol; energy change -88 ± 3 kJ/mol

COCC[C:1]#[N:2].O([CH:4]=[CH2:3])[CH3:5] → COCC[C:1]1=[N:2][CH2:5]O[CH2:4][CH2:3]1 (two become one): broken C5-H6; formed C1-C3, N2-C5, C4-H6; barrier 394 ± 3 kJ/mol; energy change -99 ± 3 kJ/mol